Computed reactant, transition state and product (gas phase, electronic energies; ±0.03 eV)

CCC1=COC(Br)N=C1 → CCC1=CN=COC1Br ([1,5] shift of a group)

17
reactant, positions in Å
C -1.6 0.8 1.7
C -0.2 0.3 1.6
C 0.2 -0.2 0.2
C -0.6 -0.1 -0.9
O -0.2 -0.6 -2.1
C 1.2 -0.7 -2.3
Br 1.9 1.2 -2.7
N 1.9 -1.2 -1.2
C 1.4 -0.9 -0.0
H -1.8 1.6 1.0
H -2.3 0.0 1.5
H -1.8 1.2 2.7
H 0.5 1.1 1.8
H -0.0 -0.5 2.3
H -1.6 0.2 -0.9
H 1.3 -1.2 -3.2
H 2.0 -1.3 0.8

17
transition state, 0.81 eV above the reactant
C -1.5 0.9 1.6
C -0.1 0.3 1.5
C 0.2 -0.3 0.2
C -0.5 -0.2 -1.0
O -0.2 -0.8 -2.1
C 1.1 -1.0 -2.2
Br 1.3 1.7 -2.0
N 1.8 -1.4 -1.2
C 1.3 -1.2 0.0
H -1.7 1.7 0.9
H -2.2 0.1 1.5
H -1.6 1.3 2.6
H 0.6 1.2 1.6
H 0.1 -0.4 2.3
H -1.5 0.3 -1.0
H 1.4 -1.2 -3.2
H 1.9 -1.5 0.8

17
product, -0.18 eV relative to the reactant
C -1.5 0.4 1.7
C -0.0 0.5 1.4
C 0.4 -0.1 0.1
C -0.1 0.5 -1.1
O -0.0 -0.4 -2.2
C 1.0 -1.3 -2.2
Br 1.0 2.1 -1.6
N 1.6 -1.7 -1.2
C 1.2 -1.1 0.0
H -2.1 1.0 0.9
H -1.9 -0.6 1.7
H -1.8 0.9 2.6
H 0.3 1.6 1.4
H 0.5 0.0 2.2
H -1.1 0.9 -1.1
H 1.1 -1.7 -3.2
H 1.6 -1.6 0.9

Changing bonds at start, saddle and product (Å; atoms numbered as listed): C6-Br7 2.01, 2.79, 3.48; C4-Br7 3.35, 2.82, 2.02


N#CC(=O)C(S)CO → N#C[C@]1(O)S[C@H]1CO

13
reactant, positions in Å
N 1.1 3.3 0.4
C 1.2 2.2 0.3
C 1.2 0.7 0.1
O 2.1 0.1 0.4
C -0.1 0.1 -0.5
S 0.2 -1.1 -1.8
C -0.9 -0.5 0.7
O -2.1 -1.0 0.2
H -0.7 0.9 -0.9
H 1.2 -1.7 -1.1
H -0.3 -1.3 1.1
H -1.1 0.2 1.4
H -2.0 -1.6 -0.5

13
transition state, 1.72 eV above the reactant
N 1.5 3.2 0.2
C 1.3 2.1 0.1
C 1.0 0.7 -0.1
O 2.0 -0.2 0.1
C -0.3 0.2 -0.5
S 0.2 -1.0 -1.8
C -1.0 -0.6 0.7
O -2.1 -1.2 0.2
H -0.9 1.0 -0.8
H 1.6 -1.0 -0.4
H -0.3 -1.3 1.1
H -1.4 0.1 1.4
H -1.8 -1.7 -0.6

13
product, 0.32 eV relative to the reactant
N 1.8 3.0 -0.7
C 1.4 1.9 -0.6
C 1.0 0.6 -0.3
O 1.9 -0.1 0.5
C -0.5 0.3 -0.3
S 0.3 -0.3 -1.8
C -1.0 -0.7 0.7
O -2.2 -1.3 0.2
H -1.1 1.2 -0.5
H 1.9 -1.0 0.3
H -0.3 -1.4 1.0
H -1.3 -0.2 1.6
H -2.0 -1.8 -0.6

Changing bonds at start, saddle and product (Å; atoms numbered as listed): S6-H10 1.34, 1.94, 2.66; C3-S6 2.75, 2.49, 1.81; O4-H10 2.54, 1.08, 0.96


C[C@@H]1CNPC=N[C@@]1(C)O → CC(=O)C(C)CNPC=N

23
reactant, positions in Å
C -0.7 -0.1 -1.7
C -0.9 -0.3 -0.2
C -1.3 1.1 0.5
N -0.7 2.2 -0.0
P 1.0 2.5 0.1
C 1.8 0.9 0.7
N 1.5 -0.3 0.8
C 0.2 -1.0 0.5
C 0.6 -2.3 -0.2
O -0.3 -1.3 1.8
H -1.6 0.4 -2.1
H 0.2 0.4 -1.9
H -0.7 -1.1 -2.2
H -1.8 -1.0 0.0
H -1.1 1.0 1.6
H -2.4 1.2 0.4
H -1.0 2.4 -1.0
H 1.1 3.0 1.5
H 2.8 1.2 1.0
H 1.1 -2.1 -1.1
H 1.3 -2.9 0.5
H -0.3 -2.9 -0.3
H 0.5 -1.5 2.4

23
transition state, 1.75 eV above the reactant
C -1.1 -0.2 -1.6
C -1.1 -0.3 -0.1
C -1.2 1.1 0.5
N -0.4 2.1 -0.2
P 1.2 2.4 0.2
C 1.7 0.9 1.1
N 1.4 -0.3 1.0
C 0.1 -1.1 0.5
C 0.7 -2.2 -0.4
O -0.1 -1.5 1.8
H -1.9 0.4 -2.0
H -0.2 0.2 -2.0
H -1.2 -1.2 -2.1
H -1.9 -0.9 0.2
H -1.0 1.1 1.6
H -2.3 1.4 0.4
H -0.6 2.2 -1.1
H 1.1 3.1 1.5
H 2.5 1.1 1.8
H 1.1 -1.8 -1.4
H 1.4 -2.7 0.1
H -0.2 -2.9 -0.6
H 1.2 -1.1 1.9

23
product, 0.06 eV relative to the reactant
C -1.3 -0.4 -1.7
C -1.3 -0.4 -0.2
C -1.2 1.0 0.4
N -0.1 1.8 -0.2
P 1.1 2.6 0.5
C 2.1 1.2 1.2
N 2.2 0.1 0.7
C -0.4 -1.4 0.6
C 0.3 -2.4 -0.3
O -0.3 -1.3 1.8
H -2.0 0.3 -2.1
H -0.3 -0.1 -2.0
H -1.5 -1.4 -2.1
H -2.3 -0.7 0.2
H -1.0 1.0 1.5
H -2.1 1.6 0.3
H -0.3 2.2 -1.1
H 0.6 2.9 1.8
H 2.7 1.5 2.1
H 1.0 -1.9 -0.9
H 0.9 -3.0 0.4
H -0.4 -3.0 -0.9
H 2.9 -0.5 1.2

Changing bonds at start, saddle and product (Å; atoms numbered as listed): N7-C8 1.46, 1.56, 3.00; O10-H23 0.96, 1.42, 3.34; N7-H23 2.26, 1.17, 1.02